Isomers by computed energy, kcal/mol (electronic energies, gas phase; best shapes found; ±0.6 kcal/mol)

isomer,energy
O=C1CCN1O,0
[O-][N+]1=C(O)CC1,15
O=C1CC[NH+]1[O-],31

---

isomer,energy
COC(=C=S)C1=CNCC1C,0
CO[C@@]12C(=S)[C@H]3NC[C@]1(C)[C@H]32,5
COC1=C2CNCC2CS[C]1,17
COC(=C=S)[C@@]1(C=N)C[C@@H]1C,17
C/C=C(/C=N\C)C(=C=S)OC,19
COC(=C=S)C1=C[NH2+]C[C-]1C,53

---

isomer,energy
N=C=CC(=O)CC=O,0
N#C/C=C1\CCOO1,43
N=C=CC1=CCOO1,72
N=C1C=C2OOCC12,83

---

isomer,energy
CC(=N)CCN,0
C=C(N)CCN,2
C=C([NH3+])[CH-]CN,58
[CH-]=C([NH3+])CCN,75